Lowest calculated barriers found (gas phase, electronic energies; relative to separate molecules; products apart, ions in contact; closed-shell steps only; from a machine-learned potential, ±3 kJ/mol)

reactant: CC=C=CC(C)F
product: C=CC=C=CC.F
barrier: 244 kJ/mol
reaction energy: 53 kJ/mol

reactant: CC=C=CC(C)F
product: C/C=C\C(F)=C\C
barrier: 248 kJ/mol
reaction energy: -56 kJ/mol

reactant: CC=C=CC(C)F
product: CC#C/C=C/C.F
barrier: 259 kJ/mol
reaction energy: 40 kJ/mol

reactant: CC=C=CC(C)F
product: C#CCC.C=CF
barrier: 267 kJ/mol
reaction energy: 122 kJ/mol

reactant: CC=C=CC(C)F
product: CC#C/C=C\C.F
barrier: 270 kJ/mol
reaction energy: 38 kJ/mol

reactant: CC=C=CC(C)F
product: CC=C=C=CC.F
barrier: 294 kJ/mol
reaction energy: 87 kJ/mol

reactant: CC=C=CC(C)F
product: C/C=C1\[C@@H](C)[C@@H]1F
barrier: 299 kJ/mol
reaction energy: 42 kJ/mol

reactant: C1C[Si]12CC2.CC1NC1(Br)Br
product: CC[Si]1(CC2NC2(Br)Br)CC1
barrier: 160 kJ/mol
reaction energy: -259 kJ/mol

reactant: C=C1CC[SiH2]1.N#CC1CP1O
product: C=C(CC)[SiH2]OP1CC1C#N
barrier: 134 kJ/mol
reaction energy: -229 kJ/mol

reactant: C=C1CC[SiH2]1.N#CC1CP1O
product: C=C1CC[Si@@H]1/N=C/[C@@H]1CP1O
barrier: 172 kJ/mol
reaction energy: -111 kJ/mol

reactant: C=C1CC[SiH2]1.N#CC1CP1O
product: N#C[C@@H]1CP1OC[C@@H]1CC[SiH2]1
barrier: 182 kJ/mol
reaction energy: -66 kJ/mol

reactant: C=C1CC[SiH2]1.N#CC1CP1O
product: OP1CC1=C=NCC1CC[SiH2]1
barrier: 188 kJ/mol
reaction energy: 40 kJ/mol

reactant: COC/[NH+]=C/CP(C)C
product: C=O.C=[NH+]CCP(C)C
barrier: 177 kJ/mol
reaction energy: 52 kJ/mol

reactant: COC/[NH+]=C/CP(C)C
product: C/C=[NH+]/COC.C=PC
barrier: 277 kJ/mol
reaction energy: 123 kJ/mol

reactant: COC/[NH+]=C/CP(C)C
product: COC[NH2+]/C=C/P(C)C
barrier: 349 kJ/mol
reaction energy: 59 kJ/mol

reactant: COC/[NH+]=C/CP(C)C
product: C.CP(C)C/C=[NH+]/C=O
barrier: 371 kJ/mol
reaction energy: 20 kJ/mol

reactant: C=C([C@@H](C)CN)N(S)[C@@H](C)F
product: C/C=C(/C)N(S)C(C)F.C=N
barrier: 226 kJ/mol
reaction energy: 84 kJ/mol

reactant: C=C([C@@H](C)CN)N(S)[C@@H](C)F
product: C/C(=N\S)C(C)CN.C=CF
barrier: 263 kJ/mol
reaction energy: 66 kJ/mol

reactant: C=C([C@@H](C)CN)N(S)[C@@H](C)F
product: C/C(=N/S)C(C)CN.C=CF
barrier: 289 kJ/mol
reaction energy: 72 kJ/mol

reactant: C=C([C@@H](C)CN)N(S)[C@@H](C)F
product: C=C1[C@@H](C)[C@H](N)[C@H](C)N1S.F
barrier: 291 kJ/mol
reaction energy: -28 kJ/mol

reactant: C/C(Br)=C(/CCF)C(C)O
product: C=C(Br)/C(=C/C)CCF.O
barrier: 268 kJ/mol
reaction energy: 55 kJ/mol

reactant: C/C(Br)=C(/CCF)C(C)O
product: C.C/C(Br)=C(\C=O)CCF
barrier: 369 kJ/mol
reaction energy: 34 kJ/mol